Loss of water, calculated (gas phase, no zero-point energy; products apart; closed-shell steps only)

barrier, reaction energy in kcal/mol
CC(N)O → C=CN.O: 59.6 ± 0.3, +15.8 ± 0.3
CC(N)(O)/C(O)=N/N → CC(=N)/C(O)=N/N.O: 56.5 ± 0.6, +11.3 ± 0.6
CC(C)=C1COCCN(O)C1 → CC(C)=C1C=NCCOC1.O: 58.5 ± 0.8, -25.9 ± 0.8
BPCNC(O)C=O → BPC/N=C/C=O.O: 61.5 ± 0.6, +10.7 ± 0.6
C=C(C)[C@H]1C[C@H]1O → C=C(C)C1C=C1.O: 79.6 ± 0.3, +35.8 ± 0.3
CC(C)=C(C)[C@H](O)[C@](C)(O)S → CC(=S)C(O)C(C)=C(C)C.O: 34.4 ± 0.8, +9.0 ± 0.8
CCC1(O)N=CC=C(C)N1 → CCc1nccc(C)n1.O: 40.7 ± 0.7, -7.6 ± 0.7
CC(C)SC(O)CN → CC(C)S/C=C/N.O: 79.0 ± 0.6, +8.8 ± 0.6
CCC(O)/N=C(\C)CO → C/C=C/N=C(\C)CO.O: 69.5 ± 0.7, +12.8 ± 0.6
C#C[C@H]1C[C@H]1CC(=O)O → C#C[C@H]1C[C@H]1C=C=O.O: 77.8 ± 0.4, +38.4 ± 0.4